Isomers, calculated energies in kJ/mol (gas phase, electronic energies; best shapes found)

C/C(N)=C(\C)C/N=C\F  0
C=NC(F)/C(C)=C(/C)N  14 ± 3
CC(=N)[C@]1(C)CN[C@H]1F  16 ± 3

---

C[C@H](F)[C@H](C)N=C=O  0
C/C(=N/C=O)C(C)F  65 ± 2
C[C@H](F)[C@@]1(C)NC1=O  142 ± 2
C[C@H](F)[C@@]1(C)N=C1O  178 ± 2

---

O=CN1CC1C(=O)O  0
O=C1O[C@H](O)N2C[C@@H]12  9 ± 2
O=C1OOCN2CC12  289 ± 2

---

CCCC(N)(O)F  0
CCCC(F)ON  200 ± 2
CCCC(N)OF  358 ± 2

---

BC1=C(C)CNCC1  0
BC(CC=N)C(=C)C  54 ± 2
B/C(=C\C)CCN=C  77 ± 2
BC(=C)C(C)CN=C  82 ± 2
[BH2-]=C1CC[NH+]=CC1C  142 ± 2
C[C@]12B[C@@H]1CCNC2  169 ± 2

---

CC1=C(Br)CS1  0
C=C(Br)C(C)=S  2 ± 2
C=C=C(Br)CS  76 ± 2
CC1=[S+][CH-]C1Br  186 ± 2

---

O=C1S/C1=C/NO  0
[O-]/C(C#[S+])=C\NO  84 ± 2
O=C1C(=S)C1NO  133 ± 2

---

ClCCC1=NCCO1  0
C/C=N\C(=O)C(C)Cl  2 ± 2
CC(Cl)C1=NCCO1  2 ± 2
C/C(Cl)=C1\NCCO1  61 ± 2
CC(Cl)C#[N+][CH-]CO  204 ± 2
CC(Cl)C1=[NH+][CH-]CO1  208 ± 2

---

CC(=O)NCC(=S)c1ccc(N)cc1  0
CC(=O)NCC(=S)C1=CCC(=N)C=C1  128 ± 4
CC(=O)N1CC(=S)C12C=CC(N)=CC2  199 ± 4

---

N#CC1=CCSC1O  0
N#C/C(C=O)=C\CS  37 ± 2
C=C(S)/C(C#N)=C/O  47 ± 2
N#C/C(=C\O)C1CS1  49 ± 2
N#C/C(=C\O)CC=S  60 ± 2
N=C=C(C=O)C1CS1  120 ± 2
N#C/C(C=[OH+])=C/C[S-]  220 ± 9